Substitution at carbon, calculated reaction energy and barrier (electronic energies, gas phase; relative to the pair in contact; products in contact; closed-shell steps only; machine-learned potential)

reaction energy, barrier in kcal/mol
O=C1C=CC(=O)C(CCl)=C1.[Br-] | O=C1C=CC(=O)C(CBr)=C1.[Cl-] | 5 ± 1 | 16 ± 1
CSC1=CC(=O)C=CC1=O.[Cl-] | CCl.O=C1C=CC(=O)C([S-])=C1 | 10 ± 1 | 29 ± 1
CS(=O)(=O)C1=CC(=O)C=CC1=O.[Br-] | CBr.O=C1C=CC(=O)C(S(=O)[O-])=C1 | 27 ± 1 | 40 ± 1
COC(=O)C1=CC(=O)C=CC1=O.[N-]=[N+]=[N-] | COC(=O)N=[N+]=[N-].O=C1C=C=C([O-])C=C1 | 43 ± 1 | 44 ± 1
COC(=O)C1=CC(=O)C=CC1=O.[Cl-] | CCl.O=C1C=CC(=O)C(C(=O)[O-])=C1 | 3 ± 1 | 62 ± 1
CSC1=CC(=O)C=CC1=O.[Br-] | CBr.O=C1C=CC(=O)C([S-])=C1 | 15 ± 1 | 64 ± 1
CN(C)C1=CC(=O)C=CC1=O.C[S-] | C/N=C1/C=C([O-])C=CC1=O.CSC | -2 ± 1 | 65 ± 1
Cc1ccc(C2=CC(=O)C=CC2=O)cc1.[Cl-] | Cc1ccc(Cl)cc1.O=C1C=C=C([O-])C=C1 | 65 ± 1 | 82 ± 2
C=CCC1=CC(=O)C=CC1=O.[Br-] | C=CCBr.O=C1C=C=C([O-])C=C1 | 70 ± 1 | 94 ± 1
N#CCC1=CC(=O)C=CC1=O.[Cl-] | N#CCCl.O=C1C=C=C([O-])C=C1 | 63 ± 1 | 97 ± 1
COCC1=CC(=O)C=CC1=O.[Br-] | COCBr.O=C1C=C=C([O-])C=C1 | 64 ± 1 | 97 ± 1
CC1=CC(=O)C=CC1=O.[Br-] | CBr.O=C1C=C=C([O-])C=C1 | 70 ± 1 | 107 ± 2